Loss of acetylene, calculated (gas phase, electronic energies; products apart; closed-shell steps only; from a machine-learned potential, ±0.6 kcal/mol)

reaction energy, barrier in kcal/mol
FC(Cl)O/C=C\[SiH3] → C#C.FC(Cl)O[SiH3]: 10.4, 50.8
C=C=C(NC=C)C(C)NC → C#C.C=CC(=N)C(C)NC: 19.2, 69.2
C#CC(Br)(C=C)ON → C#C.C=C=C(Br)ON: 42.1, 76.1
C=CC(=N)C#CC → C#C.CC=C=C=N: 53.2, 78.0
C#C[C@@]1(O)CSC[C@@H]1F → C#C.O=C1CSCC1F: 16.7, 85.8
C#C[C@@]1(O)CSC[C@@H]1F → C#C.OC1=C(F)CSC1: 27.8, 97.1
C=Cc1ccon1 → C#C.c1cnoc1: 43.2, 137.7